Computed reactions and their energies (electronic energies, gas phase; reactants and products apart; closed-shell steps only; machine-learned potential)

reaction, reaction energy (kcal/mol)
CN(C)C(=O)CF>>CN(C)/C(O)=C\F  26.6 ± 0.5
CN(C)C(=O)CF>>C[NH+](C)/C([O-])=C/F  41.5 ± 0.5
CN(C)C(=O)CF>>C/N=C(\CF)OC  17.9 ± 0.5
CN(C)C(=O)CF>>CN(C)C1(F)CO1  29.7 ± 0.5
CN(C)C(=O)CF>>C[NH+](C)/C([O-])=C\F  38.6 ± 0.5
CN(C)C(=O)CF>>C=NC.O=CCF  37.6 ± 0.5
C[C@@]1(C#CF)OCO[Si@H]1N>>CC(=C=CF)[SiH](N)OC=O  -37.2 ± 0.7
C[C@@]1(C#CF)OCO[Si@H]1N>>C[C@@]12OCO[Si@]1(N)/C2=C\F  -6.8 ± 0.7
C[C@@]1(C#CF)OCO[Si@H]1N>>C=O.CC1=C=C(F)O[SiH]1N  24.7 ± 0.7
C[C@@]1(C#CF)OCO[Si@H]1N>>CC(C#CF)OCO[SiH]=N  39.9 ± 0.7
CON(N)CC1=CSC(N)C1>>CO.N=NCC1=CSC(N)C1  -11.6 ± 0.8
CON(N)CC1=CSC(N)C1>>CON(N)CC(C=S)CC=N  18.5 ± 0.8
CON(N)CC1=CSC(N)C1>>CO.N/N=C/C1=CSC(N)C1  -19.2 ± 0.8
CON(N)CC1=CSC(N)C1>>CON(N)C/C(=C/S)CC=N  17.0 ± 0.8
CC(C)CS(=O)(=O)Cl.CS>>CSS(=O)(=O)CC(C)C.Cl  -4.1 ± 0.7
CC(C)CS(=O)(=O)Cl.CS>>CSS(=O)(O)(Cl)CC(C)C  34.6 ± 0.7
CC(C)CS(=O)(=O)Cl.CS>>CC(C)CS(=O)(O)(Cl)CS  46.0 ± 0.7
CC1=CCC(O)=CC1>>CC1=CCC(=O)CC1  -8.0 ± 0.3
CC1=CCC(O)=CC1>>C=C1CC[C@@]2(O)C[C@@H]12  17.7 ± 0.3
CC1=CCC(O)=CC1>>C[C@@]12CCC(=O)[C@@H]1C2  -0.3 ± 0.3
CC1=CCC(O)=CC1>>C/C=C(/C)CC=C=O  18.5 ± 0.3
CN(C)C(=O)CO>>CN(C)C1(O)CO1  34.8 ± 0.5
CN(C)C(=O)CO>>CN(C)/C(O)=C\O  27.7 ± 0.5
CN(C)C(=O)CO>>C[NH+](C)/C([O-])=C/O  41.7 ± 0.5
CN(C)C(=O)CO>>C/N=C(\CO)OC  21.6 ± 0.5
CN(C)C(=O)CO>>CN1CC1(O)CO  33.7 ± 0.5
CN(C)C(=O)CO>>CNC(=O)COC  4.3 ± 0.5
CN(C)C(=O)CO>>C=NC.O=CCO  39.2 ± 0.5
CN(C)C(=O)CO>>C=O.CN(C)C=O  23.4 ± 0.5
BrC1=NS[C@@H]2C[C@@H]2O1>>C=C/C=[S+]\N=C(/[O-])Br  -3.2 ± 0.6
BrC1=NS[C@@H]2C[C@@H]2O1>>O=C(Br)NSC1C=C1  13.5 ± 0.6
CC(C)(C)CS(=O)(=O)Cl.O=CO>>CC(C)(C)C=S(=O)(Cl)OC(O)O  45.6 ± 0.8
CC(C)(C)CS(=O)(=O)Cl.O=CO>>CC(C)(C)CS(=O)(O)(Cl)C(=O)O  45.2 ± 0.9
CC(C)(C)CS(=O)(=O)Cl.O=CO>>CC(C)(C)C[SH](=O)(Cl)OC(=O)O  44.7 ± 0.8
NOC1=C=C(N)NN=C1O>>N=c1cc(ON)c(O)n[nH]1  -27.4 ± 0.7
NOC1=C=C(N)NN=C1O>>NOC1=C=C([NH3+])[N-]N=C1O  21.9 ± 0.7
NOC1=C=C(N)NN=C1O>>NOC1=C=C(N)NNC1=O  11.2 ± 0.7
CN(C)C.O=S(=O)(Cl)CC1CO1>>CN(C)CCl.O=S(O)CC1CO1  0.7 ± 0.8
C=C=C1CC(=N)N(N)C1=O>>C=CC1=C([O-])[N+](=N)C(=N)C1  13.8 ± 2.1
C=C=C1CC(=N)N(N)C1=O>>C=C=C(CC#N)C(=O)NN  8.5 ± 0.7
C=C=C1CC(=N)N(N)C1=O>>C=C=C(C)C(=O)N(N)C#N  21.3 ± 0.7
NC(F)SC1C=C1>>F.N[C]SC1C=C1  36.7 ± 0.5
NC(F)SC1C=C1>>FC([S-])[NH2+]C1C=C1  22.3 ± 0.5
NC(F)SC1C=C1>>F.N=CSC1C=C1  10.6 ± 0.5
NC(F)SC1C=C1>>FC1C=C1.NC=S  6.5 ± 0.5
NC(F)SC1C=C1>>C1=CC1.NC(F)=S  6.9 ± 0.5
NC(F)SC1C=C1>>N=CF.SC1C=C1  17.4 ± 0.5